Calculated reaction path (gas phase, electronic energies; machine-learned potential, ±0.02 eV)

CS[C@@](C)(O)[C@@H](F)[SiH3] → CC(=O)C(F)[SiH3].CS (loss of methanethiol)

Reactant (Å):
C -0.2 -0.1 -2.9
S 0.9 -0.7 -1.6
C 0.0 -0.1 -0.1
C -0.2 1.4 -0.1
O -1.2 -0.7 0.0
C 0.9 -0.5 1.1
F 2.0 0.3 1.2
Si -0.0 -0.5 2.7
H -1.2 -0.2 -2.7
H 0.0 1.0 -3.1
H 0.1 -0.6 -3.8
H 0.7 1.9 -0.2
H -0.8 1.6 -1.0
H -0.8 1.7 0.8
H -1.1 -1.7 -0.2
H 1.3 -1.5 0.9
H -0.9 -1.7 2.8
H 1.0 -0.6 3.8
H -0.8 0.7 2.9

Transition state (Å), 1.93 eV above it:
C -0.1 -0.1 -3.0
S 0.9 -0.9 -1.7
C -0.2 -0.1 0.1
C -0.4 1.4 -0.1
O -1.2 -0.9 -0.0
C 0.8 -0.5 1.2
F 1.9 0.4 1.2
Si -0.0 -0.4 2.9
H -1.1 -0.0 -2.6
H 0.3 0.8 -3.2
H -0.1 -0.8 -3.9
H 0.5 1.9 -0.1
H -1.0 1.5 -1.0
H -1.0 1.7 0.7
H -0.4 -1.5 -0.9
H 1.2 -1.5 1.0
H -0.9 -1.6 3.0
H 1.1 -0.5 3.9
H -0.7 0.8 3.1

Product (Å), at 0.24 eV:
C -0.1 -0.7 -3.1
S 1.3 -1.3 -2.1
C -0.4 0.4 0.4
C -0.2 1.7 -0.2
O -1.3 -0.4 0.1
C 0.6 -0.0 1.5
F 1.5 1.0 1.7
Si -0.4 -0.5 3.1
H -0.9 -0.4 -2.4
H 0.3 0.2 -3.6
H -0.4 -1.4 -3.8
H 0.8 1.8 -0.6
H -0.9 1.9 -1.0
H -0.3 2.5 0.5
H 0.7 -2.3 -1.5
H 1.1 -0.9 1.1
H -1.1 -1.7 2.9
H 0.7 -0.7 4.1
H -1.2 0.6 3.4

Changing bonds at start, saddle and product (Å; atoms numbered as listed): S2–C3 1.82, 2.21, 3.48; O5–H15 0.96, 1.34, 3.15; S2–H15 2.64, 1.56, 1.34